Easiest reactions found, calculated (electronic energies, gas phase; reactants and products apart; closed-shell steps only; machine-learned potential)

{"reactant": "C=C=C=NCC.PCC(P)=S", "reactions_kcal_mol": [{"product": "C=C/C(=N/CC)PC(=S)CP", "barrier": 17.9, "reaction_energy": -47.7, "error": 0.8, "type": "addition"}]}
{"reactant": "CCC(C)(C)C(C=O)OC", "reactions_kcal_mol": [{"product": "C=O.CCC(C)(C)/C=C/O", "barrier": 58.4, "reaction_energy": 16.6, "error": 0.4, "type": "loss of formaldehyde"}, {"product": "CCC(C)(C)C=C=O.CO", "barrier": 80.6, "reaction_energy": 13.7, "error": 0.4, "type": "loss of methanol"}, {"product": "C=O.CCC(C)(C)C1CO1", "barrier": 81.9, "reaction_energy": 29.9, "error": 0.4, "type": "loss of formaldehyde"}, {"product": "CCC(C)(C)CC(=O)OC", "barrier": 83.0, "reaction_energy": -27.6, "error": 2.0}]}
{"reactant": "C=CCC(=C)OC(C)C", "reactions_kcal_mol": [{"product": "C=CC.C=CCC(C)=O", "barrier": 47.4, "reaction_energy": 7.5, "error": 0.4, "type": "loss of propene"}, {"product": "C=C(/C=C/C)OC(C)C", "barrier": 82.3, "reaction_energy": -5.1, "error": 0.4, "type": "[1,3] hydrogen shift"}, {"product": "CC1C=C(OC(C)C)C1", "barrier": 99.9, "reaction_energy": 3.5, "error": 0.4}]}